Calculated reaction energies (gas phase, electronic energies; products apart; ±2 kJ/mol)

reactant: COC1NCCO1
product: C1=NCCO1.CO
reaction energy: 45 kJ/mol

reactant: COC1NCCO1
product: CO/C=N\CCO
reaction energy: 24 kJ/mol

reactant: COC1NCCO1
product: CO/C=N/CCO
reaction energy: 16 kJ/mol

reactant: COC1NCCO1
product: COCCNC=O
reaction energy: -42 kJ/mol

reactant: COC1NCCO1
product: C=CNC(O)OC
reaction energy: 15 kJ/mol

reactant: COC1NCCO1
product: COC1=NCCO1.[H][H]
reaction energy: 76 kJ/mol

reactant: COC1NCCO1
product: C=COC(N)OC
reaction energy: 43 kJ/mol

reactant: COC1NCCO1
product: C=NC(OC)OC
reaction energy: 80 kJ/mol

reactant: COC1NCCO1
product: COC1N=CCO1.[H][H]
reaction energy: 120 kJ/mol